Easiest reactions found, calculated (electronic energies, gas phase; relative to the pair in contact; products in contact; machine-learned potential, ±0.5 kcal/mol)

reactant: ClCc1cccs1.[CH2-]C#N
product: N#CCCc1cccs1.[Cl-]
barrier: 5.6 kcal/mol
reaction energy: -54.6 kcal/mol

reactant: ClCc1cccs1.[CH2-]C#N
product: CC#N.Cl[CH-]c1cccs1
barrier: 12.0 kcal/mol
reaction energy: -1.0 kcal/mol

reactant: ClCc1cccs1.[CH2-]C#N
product: C=C=NCc1cccs1.[Cl-]
barrier: 12.5 kcal/mol
reaction energy: -19.1 kcal/mol

reactant: ClCc1cccs1.[CH2-]C#N
product: C=C1SC=CC1CC#N.[Cl-]
barrier: 16.2 kcal/mol
reaction energy: -37.8 kcal/mol

reactant: ClCc1cccs1.[CH2-]C#N
product: N#CCC1C=C(CCl)S[CH-]1
barrier: 22.9 kcal/mol
reaction energy: 13.6 kcal/mol

reactant: C#CCCl.[CH2-]C#N
product: CC#N.[CH-]=C=CCl
barrier: 9.2 kcal/mol
reaction energy: -3.1 kcal/mol

reactant: C#CCCl.[CH2-]C#N
product: [CH-]=C(CCl)CC#N
barrier: 9.5 kcal/mol
reaction energy: -16.9 kcal/mol

reactant: C#CCCl.[CH2-]C#N
product: C=C=CCC#N.[Cl-]
barrier: 10.4 kcal/mol
reaction energy: -52.3 kcal/mol

reactant: CCCCl.[CH2-]C#N
product: CCCCC#N.[Cl-]
barrier: 10.9 kcal/mol
reaction energy: -50.8 kcal/mol

reactant: CCCCl.[CH2-]C#N
product: C=CC.CC#N.[Cl-]
barrier: 17.6 kcal/mol
reaction energy: -34.5 kcal/mol

reactant: CCCCl.[CH2-]C#N
product: CC#N.CC[CH-]Cl
barrier: 21.5 kcal/mol
reaction energy: 19.1 kcal/mol

reactant: CCCCl.[CH2-]C#N
product: CC#N.[CH2-]CCCl
barrier: 30.7 kcal/mol
reaction energy: 28.9 kcal/mol